Computed reactions and their energies (electronic energies, gas phase; reactants and products apart; closed-shell steps only; machine-learned potential)

CC1=C(C=O)CC(C)O1

| product | reaction energy (kcal/mol) |
|---|---|
| C[C@@H]1CC2=CO[C@]2(C)O1 | 43.3 ± 0.4 |
| C/C=C\C(=C/O)C(C)=O | 10.2 ± 0.4 |
| CC/C=C(/C=O)C(C)=O | 7.2 ± 0.4 |
| C/C=C\C(C=O)C(C)=O | 12.6 ± 0.4 |
| C=CCC(C=O)C(C)=O | 13.2 ± 0.4 |
| C=C1[OH+]C(C)C/C1=C/[O-] | 71.0 ± 0.4 |

* * *

C=C1OCC=C2NC12

| product | reaction energy (kcal/mol) |
|---|---|
| C=C1C=[NH+][C-]=CCO1 | 15.0 ± 0.6 |
| C=CC1=[NH+]C1C(=C)[O-] | 26.7 ± 2.1 |
| C=CC1=NC1C(C)=O | -31.2 ± 0.6 |

* * *

CC(=O)[C@@H]1C(=O)OC[C@@H]1B(O)O

| product | reaction energy (kcal/mol) |
|---|---|
| C[C@]1(O)OB(O)[C@H]2COC(=O)[C@H]21 | -1.9 ± 0.8 |
| CC(=O)[C@H]1[C@@H]2CO[C@@]1(O)OB2O | 18.8 ± 0.8 |
| C/C(O)=C1\C(=O)OCC1B(O)O | 7.4 ± 0.8 |
| C=C(O)[C@@H]1C(=O)OC[C@@H]1B(O)O | 17.3 ± 0.8 |
| CC(=O)C(=C=O)C(CO)B(O)O | 24.8 ± 0.8 |
| CC(=O)[C@H](C=O)[C@H](C=O)B(O)O | 24.0 ± 0.8 |
| CC(=O)OB(O)C1COC(=O)C1 | -4.4 ± 0.8 |

* * *

C#CC(=C)N=O.CN1COC1Cl

| product | reaction energy (kcal/mol) |
|---|---|
| C#C/C(C)=N/OC1(Cl)OCN1C | -40.1 ± 0.8 |
| C#C[C@@]1(N=O)CO[C@H](Cl)N(C)C1 | -42.1 ± 0.8 |

* * *

O=C1CC(S)CO1

| product | reaction energy (kcal/mol) |
|---|---|
| O=C1CC(CO)S1 | 11.5 ± 0.5 |
| O[C@@]12C[C@@H](CO1)S2 | 31.0 ± 0.5 |
| C=C(O)OCC=S | 41.1 ± 0.5 |
| O=C1C=CCO1.S | 16.6 ± 0.5 |
| O=C1CC=CO1.S | 19.2 ± 0.5 |
| OC1=CC(S)CO1 | 22.1 ± 0.5 |
| O=C=CC(S)CO | 30.7 ± 0.5 |
| O=CCC(S)C=O | 19.5 ± 0.5 |
| CC(=O)OCC=S | 13.8 ± 0.5 |
| COC(=O)CC=S | 16.1 ± 0.5 |
| C=C(S)CC(=O)O | 4.5 ± 0.5 |

* * *

B/C=C1\CC1(C)C

| product | reaction energy (kcal/mol) |
|---|---|
| B/C=C/CC(=C)C | -14.6 ± 0.5 |
| BC#CCC(C)C | -10.3 ± 0.5 |